Computed reactions, easiest found (gas phase, electronic energies; relative to the pair in contact; ±4 kJ/mol)

Start: C=[N+]([O-])[O-].O=C=NCOC(F)(F)F
* C=[N+]([O-])O/C([O-])=N\COC(F)(F)F, reaction energy +4 kJ/mol; Ea = 18 kJ/mol  (addition)